Lowest calculated barriers found (gas phase, electronic energies; products apart; closed-shell steps only; machine-learned potential)

CC(=C=O)C(C)PS
* C[C@H]1C(=O)SP[C@H]1C, ΔE = -1.31 ± 0.02 eV, barrier 1.35 ± 0.02 eV
* C[C@H]1P(S)[C@@]1(C)C=O, ΔE = -0.25 ± 0.02 eV, barrier 1.50 ± 0.09 eV
* C[C@H]1PS[C@@H]1C.[C-]#[O+], ΔE = -0.27 ± 0.02 eV, barrier 2.09 ± 0.02 eV
* CC1=C(O)SPC1C, ΔE = -0.60 ± 0.02 eV, barrier 2.36 ± 0.03 eV
* C[C@]1(C=O)C[C@H]1PS, ΔE = 0.13 ± 0.02 eV, barrier 2.66 ± 0.09 eV
* C/C=P/S.CC#CO, ΔE = 2.17 ± 0.02 eV, barrier 2.70 ± 0.02 eV


C[C@]1(O)C[C@H](Cl)CO1
* CC(=O)CC(Cl)CO, ΔE = 0.11 ± 0.02 eV, barrier 1.81 ± 0.02 eV
* CC1(O)C=CCO1.Cl, ΔE = 0.84 ± 0.02 eV, barrier 2.48 ± 0.02 eV
* CC1(O)CC=CO1.Cl, ΔE = 0.70 ± 0.02 eV, barrier 2.61 ± 0.02 eV
* C[C@]1(O)CC[C@H](Cl)O1, ΔE = -0.21 ± 0.02 eV, barrier 2.65 ± 0.03 eV
* CC1=CC(Cl)CO1.O, ΔE = 0.69 ± 0.02 eV, barrier 2.67 ± 0.02 eV
* C=C(O)CC(Cl)CO, ΔE = 0.63 ± 0.02 eV, barrier 2.87 ± 0.02 eV
* C/C(O)=C/C(Cl)CO, ΔE = 0.55 ± 0.02 eV, barrier 3.50 ± 0.02 eV


CC1=C[C@H](P)C[C@H]1[C@H](C)CN
* CC1=C(C(C)CN)CC=C1.P, ΔE = 0.79 ± 0.03 eV, barrier 2.27 ± 0.03 eV
* C[C@H](CN)[C@@H]1C[C@]1(C)/C=C\P, ΔE = 1.05 ± 0.03 eV, barrier 3.48 ± 0.09 eV


CC(C)OC(N)=S
* CC(C)OC(=N)S, ΔE = 0.55 ± 0.02 eV, barrier 1.79 ± 0.02 eV
* C=CC.NC(=O)S, ΔE = 0.75 ± 0.02 eV, barrier 1.85 ± 0.02 eV
* CC(C)SC(N)=O, ΔE = -0.41 ± 0.02 eV, barrier 2.11 ± 0.02 eV
* CC(C)O.N=C=S, ΔE = 0.92 ± 0.02 eV, barrier 2.33 ± 0.02 eV
* CC(C)=O.NC=S, ΔE = 0.71 ± 0.02 eV, barrier 3.65 ± 0.02 eV
* C[C@H]1C[C@](N)(S)O1, ΔE = 1.14 ± 0.02 eV, barrier 3.74 ± 0.02 eV


CC(C)(O)C(C)(S)C[SiH3]
* C=C(C)C(C)(S)C[SiH3].O, ΔE = 0.76 ± 0.03 eV, barrier 3.03 ± 0.03 eV
* CC(=S)C[SiH3].CC(C)O, ΔE = 0.83 ± 0.03 eV, barrier 3.14 ± 0.03 eV
* C.CC(C)(O)C(=S)C[SiH3], ΔE = 0.57 ± 0.03 eV, barrier 3.82 ± 0.09 eV
* C.CC(=O)C(C)(S)C[SiH3], ΔE = 0.42 ± 0.03 eV, barrier 3.83 ± 0.03 eV
* CC(C)=O.CC(S)C[SiH3], ΔE = 0.49 ± 0.03 eV, barrier 3.93 ± 0.03 eV


C[O+](c1ccc(CC#N)cc1)[B-](F)(F)F
* CF.N#CCc1ccc(OB(F)F)cc1, ΔE = 0.76 ± 0.05 eV, barrier 2.64 ± 0.05 eV